Lowest calculated barriers found (gas phase, no zero-point energy; reactants and products apart; from a machine-learned potential)

COc1ccc(-c2ccc[nH]2)cc1.S
* COc1ccc(C2(S)C=CCN2)cc1, barrier 1.46 ± 0.04 eV; reaction energy 0.41 ± 0.04 eV
* COc1ccc([C@@H]2C=C[C@@H](S)N2)cc1, barrier 1.75 ± 0.04 eV; reaction energy 0.40 ± 0.04 eV
* COc1ccc(C2=CCC(S)N2)cc1, barrier 1.91 ± 0.04 eV; reaction energy 0.05 ± 0.04 eV
* COC1(S)C=CC(c2ccc[nH]2)=CC1, barrier 2.21 ± 0.04 eV; reaction energy 0.61 ± 0.04 eV
* COC1=C[C@@H](S)[C@H](c2ccc[nH]2)C=C1, barrier 2.62 ± 0.05 eV; reaction energy 0.58 ± 0.04 eV

FC(F)(F)Oc1ccc[nH]1.S
* FC(F)(F)O[C@@H]1C=C[C@@H](S)N1, barrier 1.82 ± 0.03 eV; reaction energy -0.05 ± 0.03 eV
* FC(F)(F)OC1=CC(S)CN1, barrier 1.94 ± 0.04 eV; reaction energy 0.06 ± 0.03 eV
* FC(F)(F)OC1(S)CC=CN1, barrier 2.00 ± 0.03 eV; reaction energy 0.03 ± 0.03 eV
* FC(F)(F)O[C@@H]1NC=C[C@H]1S, barrier 2.07 ± 0.04 eV; reaction energy -0.17 ± 0.03 eV
* FC(F)(F)OC1=CCC(S)N1, barrier 2.08 ± 0.03 eV; reaction energy 0.02 ± 0.03 eV

Cc1ccc(-c2ccc[nH]2)cc1.S
* Cc1ccc(C2=CCC(S)N2)cc1, barrier 1.89 ± 0.04 eV; reaction energy 0.06 ± 0.04 eV
* Cc1ccc([C@@H]2NC=C[C@H]2S)cc1, barrier 2.21 ± 0.04 eV; reaction energy 0.31 ± 0.04 eV
* CC1=C[C@@H](S)[C@H](c2ccc[nH]2)C=C1, barrier 2.46 ± 0.04 eV; reaction energy 0.70 ± 0.04 eV
* CC1(S)C=CC(c2ccc[nH]2)=CC1, barrier 2.52 ± 0.10 eV; reaction energy 0.52 ± 0.04 eV

CC(C)c1ccc[nH]1.S
* CC(C)C1(S)C=CCN1, barrier 1.42 ± 0.03 eV; reaction energy 0.28 ± 0.03 eV
* CC(C)[C@@H]1C=C[C@@H](S)N1, barrier 1.62 ± 0.03 eV; reaction energy 0.23 ± 0.03 eV
* CC(C)C1=CCC(S)N1, barrier 1.80 ± 0.03 eV; reaction energy 0.06 ± 0.03 eV

S.c1cc[nH]c1
* SC1C=CCN1, barrier 1.68 ± 0.02 eV; reaction energy 0.28 ± 0.02 eV
* SC1C=CNC1, barrier 1.90 ± 0.02 eV; reaction energy 0.19 ± 0.02 eV
* SC1CC=CN1, barrier 1.91 ± 0.02 eV; reaction energy 0.16 ± 0.02 eV

FC(F)c1ccc[nH]1.S
* FC(F)C1(S)C=CCN1, barrier 1.71 ± 0.03 eV; reaction energy 0.33 ± 0.03 eV
* FC(F)[C@@H]1C=C[C@@H](S)N1, barrier 1.74 ± 0.03 eV; reaction energy 0.24 ± 0.03 eV
* FC(F)C1=CCC(S)N1, barrier 2.03 ± 0.03 eV; reaction energy 0.17 ± 0.03 eV
* FC(F)C1=CC(S)CN1, barrier 2.08 ± 0.03 eV; reaction energy 0.20 ± 0.03 eV

Clc1ccc[nH]1.S
* SC1(Cl)C=CCN1, barrier 1.66 ± 0.02 eV; reaction energy 0.07 ± 0.02 eV
* S[C@@H]1C=C[C@@H](Cl)N1, barrier 1.74 ± 0.02 eV; reaction energy -0.01 ± 0.02 eV
* SC1C=C(Cl)NC1, barrier 1.88 ± 0.02 eV; reaction energy 0.08 ± 0.02 eV
* SC1CC=C(Cl)N1, barrier 1.98 ± 0.02 eV; reaction energy 0.06 ± 0.02 eV
* S[C@@H]1C=CN[C@H]1Cl, barrier 2.04 ± 0.02 eV; reaction energy -0.11 ± 0.02 eV

S.c1c[nH]c(C2CC2)c1
* SC1(C2CC2)C=CCN1, barrier 1.42 ± 0.03 eV; reaction energy 0.33 ± 0.03 eV
* S[C@@H]1C=C[C@@H](C2CC2)N1, barrier 1.70 ± 0.03 eV; reaction energy 0.29 ± 0.03 eV
* SC1CC=C(C2CC2)N1, barrier 1.84 ± 0.03 eV; reaction energy 0.10 ± 0.03 eV
* S[C@@H]1C=CN[C@H]1C1CC1, barrier 1.95 ± 0.03 eV; reaction energy 0.20 ± 0.03 eV

Nc1ccc[nH]1.S
* NC1=NCC=C1.S, barrier 1.04 ± 0.02 eV; reaction energy 0.19 ± 0.02 eV
* N[C@@H]1C=C[C@@H](S)N1, barrier 1.65 ± 0.02 eV; reaction energy 0.22 ± 0.02 eV
* NC1=CCC=N1.S, barrier 1.87 ± 0.02 eV; reaction energy 0.45 ± 0.02 eV

Fc1ccc[nH]1.O.S
* FC1=NC=CC1.O.S, barrier 1.31 ± 0.03 eV; reaction energy 0.34 ± 0.02 eV
* FC1=CCC=N1.O.S, barrier 1.44 ± 0.02 eV; reaction energy 0.48 ± 0.02 eV

S.c1c[nH]c(-c2ccco2)c1
* SC1(c2ccco2)C=CCN1, barrier 1.65 ± 0.03 eV; reaction energy 0.50 ± 0.03 eV
* SC1(c2ccco2)CC=CN1, barrier 1.79 ± 0.03 eV; reaction energy 0.34 ± 0.03 eV
* S[C@@H]1C=C[C@@H](c2ccco2)N1, barrier 1.91 ± 0.03 eV; reaction energy 0.43 ± 0.03 eV
* SC1CC=C(c2ccco2)N1, barrier 1.93 ± 0.03 eV; reaction energy 0.10 ± 0.03 eV
* SC1C=C(c2ccco2)NC1, barrier 1.96 ± 0.03 eV; reaction energy 0.18 ± 0.03 eV
* S[C@@H]1C=CN[C@H]1c1ccco1, barrier 2.16 ± 0.03 eV; reaction energy 0.37 ± 0.03 eV
* SC1CC=C(c2ccc[nH]2)O1, barrier 2.19 ± 0.03 eV; reaction energy -0.19 ± 0.03 eV
* S[C@@H]1C=CO[C@H]1c1ccc[nH]1, barrier 2.29 ± 0.09 eV; reaction energy 0.09 ± 0.03 eV

BO.c1c[nH]c(-c2ccco2)c1
* OB[C@@H]1C=C[C@@H](c2ccc[nH]2)O1, barrier 1.34 ± 0.04 eV; reaction energy -0.40 ± 0.04 eV
* OB[C@@H]1C=CN[C@H]1c1ccco1, barrier 1.50 ± 0.04 eV; reaction energy -0.13 ± 0.04 eV
* OB[C@@H]1C=C[C@@H](c2ccco2)N1, barrier 1.70 ± 0.04 eV; reaction energy 0.07 ± 0.04 eV
* OBC1C=CN/C1=C1/CC=CO1, barrier 1.72 ± 0.04 eV; reaction energy 0.26 ± 0.04 eV
* OBC1(c2ccco2)C=CCN1, barrier 1.78 ± 0.04 eV; reaction energy -0.08 ± 0.04 eV
* O[BH-]1[NH+]2CC=CC12c1ccco1, barrier 2.16 ± 0.04 eV; reaction energy -0.02 ± 0.04 eV
* BO[C@@H]1C=C[C@@H](c2ccco2)N1, barrier 2.39 ± 0.04 eV; reaction energy 0.60 ± 0.04 eV
* BO[C@@H]1C=CO[C@H]1c1ccc[nH]1, barrier 2.61 ± 0.04 eV; reaction energy 0.31 ± 0.04 eV